Substituent effects on [R]CCOC=O, calculated (gas phase, electronic energies; products apart; closed-shell steps only; lowest routes found; machine-learned potential)

R = carboxymethyl: O=COCCCC(=O)O → O=CCCC(=O)O.[CH]O

R,barrier / kJ/mol,reaction energy / kJ/mol
methyl,451 ± 1,370 ± 1
cyano,446 ± 2,381 ± 2
4-pyridyl,451 ± 4,377 ± 3
2-oxopropyl,458 ± 2,366 ± 2
H,451 ± 1,371 ± 1
carboxymethyl,446 ± 2,367 ± 2
carbamoyl,443 ± 3,370 ± 2
acetyl,456 ± 2,379 ± 1
4-methylphenyl,451 ± 3,375 ± 2
methoxy,452 ± 1,377 ± 1
bromo,449 ± 2,379 ± 2
phenoxy,461 ± 2,379 ± 2